[1,6] hydrogen shift: 6 computed examples (electronic energies, gas phase; closed-shell steps only; from a machine-learned potential)

reaction energy in kcal/mol
C=C(C)C(=C)CC[O-] → C=C([CH2-])C(=C)CCO: 4.9 ± 0.3
C=CN/C(O)=C(\O)CC → C/C=C(O)/C(O)=[NH+]\[CH-]C: 31.4 ± 0.7
C=C(C[C@H]([O-])C=O)[C@@H]1CO1 → C=C(C[C@H](O)C=O)[C@@H]1[CH-]O1: 29.4 ± 0.4
C=C(CC[O-])SC → C=C(CCO)S[CH2-]: 6.3 ± 0.5
C=C(CO)CC[O-] → C=C(C[O-])CCO: -0.3 ± 0.3
C=C=C=C(NC=C)SOC → C=[C-]/[NH+]=C(\C#CC)SOC: 32.3 ± 0.7